Calculated reactions, lowest barriers found (gas phase, no zero-point energy; relative to separate molecules; products apart, ions in contact; closed-shell steps only)

C=NC(C)(S)Br.N=COCO

| product | barrier (kcal/mol) | reaction energy (kcal/mol) |
|---|---|---|
| C=NC(C)([S-])Br.[NH2+]=COCO | 23.6 ± 0.8 | +21.7 ± 0.8 |

O=C=C(Cl)SN1CP1O

| product | barrier (kcal/mol) | reaction energy (kcal/mol) |
|---|---|---|
| O=C(C/N=P\O)C(=S)Cl | 25.6 ± 0.6 | -28.1 ± 0.6 |
| O=C1OP2CN2SC1Cl | 36.4 ± 0.7 | -21.5 ± 0.6 |
| O=CC(=S)Cl.OP1C=N1 | 44.1 ± 0.6 | +9.4 ± 0.7 |

C#CN(NO)OC(C)N(C)F

| product | barrier (kcal/mol) | reaction energy (kcal/mol) |
|---|---|---|
| C#C/N=[NH+]\[O-].CC(O)N(C)F | 15.0 ± 0.8 | -32.1 ± 0.8 |
| C=C=NNO.CC(=O)N(C)F | 20.8 ± 0.8 | -54.3 ± 0.8 |
| C=C=NOC(C)N(C)F.N=O | 28.7 ± 0.8 | -4.1 ± 0.8 |
| C#CN(NO)OC(C)N=C.F | 43.2 ± 0.8 | -34.0 ± 0.8 |
| C#CN(NO)OC(F)N(C)C | 61.2 ± 0.8 | -43.6 ± 0.8 |

C=NCCS.NCC(O)PCl

| product | barrier (kcal/mol) | reaction energy (kcal/mol) |
|---|---|---|
| NCC(O)P(Cl)CNCCS | 37.7 ± 2.1 | -21.7 ± 0.8 |
| CN(CCS)P(Cl)C(O)CN | 47.4 ± 2.1 | -32.1 ± 0.8 |
| N[C@H](CNCCS)[C@H](O)PCl | 89.2 ± 0.8 | -19.2 ± 0.8 |

C=C1CC=CP1.NSOC(=O)O

| product | barrier (kcal/mol) | reaction energy (kcal/mol) |
|---|---|---|
| CC1(OC(=O)OSN)CC=CP1 | 37.2 ± 0.8 | -15.2 ± 0.8 |
| C=C1CC(C(O)(O)OSN)C=P1 | 42.4 ± 0.8 | -6.0 ± 0.8 |
| C=C1C[C@H](O[C@@H](O)OSN)C=P1 | 45.6 ± 0.9 | +10.5 ± 0.8 |
| NSOC(=O)OCC1CC=CP1 | 53.7 ± 0.8 | -14.6 ± 0.8 |

BC[SiH2]C=O.CN(S)CCCl

| product | barrier (kcal/mol) | reaction energy (kcal/mol) |
|---|---|---|
| BC[SiH2]C(O)SN(C)CCCl | 28.1 ± 0.8 | -20.6 ± 0.8 |
| BC[SiH2]COSN(C)CCCl | 55.8 ± 0.8 | -11.8 ± 0.8 |
| BC[SiH2]Cl.CN(S)CCC=O | 77.7 ± 2.1 | -40.2 ± 0.8 |
| BC[SiH2]C(=O)CN(S)CCCl.[H][H] | 78.3 ± 0.8 | +5.6 ± 0.8 |

CC1(F)COCC1=S

| product | barrier (kcal/mol) | reaction energy (kcal/mol) |
|---|---|---|
| CC1=COCC1=S.F | 60.2 ± 0.6 | -3.2 ± 0.6 |
| C=C1COCC1=S.F | 60.2 ± 0.6 | +12.3 ± 0.6 |
| CC1(F)COC=C1S | 62.1 ± 0.6 | -4.9 ± 0.6 |
| C[C@]1(F)C=[O+]C[C@@H]1[S-] | 66.9 ± 0.6 | +45.7 ± 2.1 |
| CC(=S)C(C)(F)C=O | 78.7 ± 2.1 | -2.1 ± 0.6 |

COC(S)CC(N)=O

| product | barrier (kcal/mol) | reaction energy (kcal/mol) |
|---|---|---|
| CO[C@H]1C[C@](N)(O)S1 | 36.0 ± 0.6 | +19.3 ± 0.6 |
| CO.NC(=O)CC=S | 37.0 ± 0.6 | +19.1 ± 0.6 |
| COC(S)CC(=N)O | 50.0 ± 0.6 | +14.6 ± 0.6 |
| COC(S)/C=C(\N)O | 66.0 ± 0.6 | +22.8 ± 0.6 |
| CC(N)=O.COC=S | 79.5 ± 0.6 | +10.3 ± 0.6 |
| N[C@]1(O)CO[C@H](S)C1 | 83.1 ± 0.6 | +9.4 ± 0.6 |
| COC(C)S.N=C=O | 89.0 ± 0.6 | +15.8 ± 0.6 |

C#CC[C@H](C)[C@]1(S)C=C1C

| product | barrier (kcal/mol) | reaction energy (kcal/mol) |
|---|---|---|
| C#CCC(C)C(=S)C(=C)C | 46.0 ± 0.7 | -30.4 ± 0.7 |
| C=C=C.C=CC1(S)C=C1C | 62.6 ± 0.7 | +25.8 ± 0.7 |
| C=C1C[C@H](C)[C@@]2(C=C2C)S1 | 65.6 ± 2.1 | -34.6 ± 0.7 |

Nc1ncn(O)n1.S=C=C1OCO1

| product | barrier (kcal/mol) | reaction energy (kcal/mol) |
|---|---|---|
| On1cnc([NH2+]C([S-])=C2OCO2)n1 | 1.2 ± 2.2 | -2.9 ± 2.2 |

C=C(N)/C=C(\C=C=O)C(C)F

| product | barrier (kcal/mol) | reaction energy (kcal/mol) |
|---|---|---|
| CC(F)C1=CC(=O)CC(N)=C1 | 6.2 ± 0.8 | -30.7 ± 0.8 |
| C=C(N)[C@H]1C(=O)C=C1[C@@H](C)F | 35.6 ± 0.8 | +1.7 ± 0.8 |

CC(Cl)OC=N

| product | barrier (kcal/mol) | reaction energy (kcal/mol) |
|---|---|---|
| C#N.CC=O.Cl | 42.8 ± 0.4 | +21.7 ± 0.4 |
| C=COC=N.Cl | 50.1 ± 0.4 | +21.5 ± 0.4 |
| C=CCl.NC=O | 52.7 ± 0.5 | +8.1 ± 0.4 |
| CC=O.N=CCl | 55.0 ± 0.4 | +16.8 ± 0.4 |
| CC(Cl)NC=O | 58.8 ± 0.4 | -15.6 ± 0.4 |
| C#N.CC(O)Cl | 65.2 ± 0.4 | +10.3 ± 0.4 |
| CC(O)Cl.[C-]#[NH+] | 70.3 ± 0.4 | +25.5 ± 0.4 |
| C=CCl.N=CO | 71.3 ± 0.4 | +18.8 ± 0.4 |